Loss of chloride, calculated reaction energy (electronic energies, gas phase; products in contact; closed-shell steps only; ±2 kJ/mol)

reaction energy in kJ/mol
CCC(/C=C/Cl)C(C)=O → CCC1C=C[O+]=C1C.[Cl-]: 224
CN1[C@@H](Cl)CO[C@@H]1N → C[NH+]1C=COC1N.[Cl-]: 149
CC(N)(N)CCl → CC1(N)C[NH2+]1.[Cl-]: 79
CN1[C@@H](Cl)CO[C@@H]1N → CN1CCOC1=[NH2+].[Cl-]: -15